Calculated reactions, lowest barriers found (gas phase, no zero-point energy; reactants and products apart; from a machine-learned potential)

Reactions of CCS/N=C\Br.N=C=C1NN1

| product | reaction energy (kcal/mol) | barrier (kcal/mol) |
|---|---|---|
| CCSNC(Br)C1(C#N)NN1 | -60.1 ± 0.8 | 11.5 ± 0.8 |

Reactions of CCC[C@@]1(S)C[C@@H](Br)S1

| product | reaction energy (kcal/mol) | barrier (kcal/mol) |
|---|---|---|
| CCCC(=S)CC(S)Br | 1.9 ± 0.6 | 42.1 ± 0.6 |
| CC/C=C(\S)CC(S)Br | 4.0 ± 0.6 | 42.9 ± 2.1 |
| Br.CCCC1(S)C=CS1 | 23.0 ± 0.6 | 49.2 ± 0.6 |
| C=C(S)CCC.S=CBr | 27.3 ± 0.6 | 51.6 ± 0.6 |
| CC/C=C1/CC(Br)S1.S | 20.0 ± 0.6 | 59.9 ± 0.7 |
| C=CBr.CCCC(=S)S | 21.2 ± 0.7 | 60.5 ± 2.1 |
| CCCC(=S)SC(C)Br | -6.8 ± 0.7 | 77.9 ± 0.6 |
| CCC.S=C1CC(Br)S1 | 14.2 ± 0.7 | 80.6 ± 0.6 |

Reactions of C[SiH2]C(C)(C)C1=NC1C

| product | reaction energy (kcal/mol) | barrier (kcal/mol) |
|---|---|---|
| C[CH-][N+]#CC(C)(C)[SiH2]C | 13.7 ± 0.6 | 53.4 ± 0.6 |
| CC1=NC1=C(C)C.C[SiH3] | 37.9 ± 0.6 | 66.8 ± 0.6 |
| C=C.C[SiH2]C(C)(C)C#N | -10.0 ± 0.6 | 71.8 ± 0.6 |
| C=CC(=N)C(C)(C)[SiH2]C | -16.3 ± 0.6 | 72.1 ± 0.6 |
| [C-]#[N+]C(C)C(C)(C)[SiH2]C | -13.2 ± 0.6 | 75.1 ± 0.6 |
| C[Si@@H]1C[C@@H]2N=C2C1(C)C.[H][H] | 26.1 ± 0.6 | 91.1 ± 0.6 |

Reactions of COCNC=O.S=C=C1OCP1

| product | reaction energy (kcal/mol) | barrier (kcal/mol) |
|---|---|---|
| O=CNCOCC1(C=S)OCP1 | -33.8 ± 0.8 | 33.4 ± 0.9 |
| COCNCOC(=S)C1=PCO1 | -20.9 ± 0.8 | 40.1 ± 0.9 |
| COCNCOP1COC1=C=S | -14.1 ± 0.8 | 44.8 ± 0.9 |
| COC/N=C\OC1(C=S)OCP1 | -6.5 ± 0.8 | 52.4 ± 0.9 |

Reactions of N=C1/C(=C(/N)OP)C1O

| product | reaction energy (kcal/mol) | barrier (kcal/mol) |
|---|---|---|
| N=C1C=C1C(=N)OP.O | 10.8 ± 0.6 | 33.8 ± 0.6 |
| N=C(C=O)/C=C(/N)OP | -33.1 ± 0.6 | 46.9 ± 2.1 |
| N#C/C(CO)=C(/N)OP | -44.7 ± 0.6 | 76.9 ± 0.6 |

Reactions of CSC(=O)Cc1ccc(Cl)cc1.O

| product | reaction energy (kcal/mol) | barrier (kcal/mol) |
|---|---|---|
| CS.O=C(O)Cc1ccc(Cl)cc1 | -0.6 ± 0.9 | 41.2 ± 0.9 |
| CSC(=O)CC1=CC=C(Cl)CC1O | 16.3 ± 0.9 | 71.9 ± 0.9 |
| CSC(=O)CC1=CC=C(Cl)C(O)C1 | 17.9 ± 0.9 | 71.9 ± 0.9 |
| CSC(=O)C[C@@H]1C=CC(Cl)=C[C@H]1O | 22.0 ± 0.9 | 72.7 ± 0.9 |
| CSC(=O)CC1=CCC(O)(Cl)C=C1 | 16.3 ± 0.9 | 75.0 ± 0.9 |
| CSC(=O)C[C@H]1C=C[C@@](O)(Cl)C=C1 | 19.1 ± 0.9 | 75.7 ± 0.9 |